[1,5] shift of a group, calculated (gas phase, electronic energies; closed-shell steps only; ±0.6 kcal/mol)

barrier, reaction energy in kcal/mol
CC1=CC=CP(C)C1>>CC1(C)C=CC=PC1  54.2  +4.8
CC1=CN2CC2C1=N>>CC1=C2NC2CN=C1  47.8  +31.8
C=CC=C=NC(=C)C>>C=C(C)C/C=C\C#N  58.1  -26.9
N=C1CNC(N)=C1F>>N=C(N)/C(F)=C1\CN1  64.6  +34.5
O=[N+]([O-])CC(=[OH+])CCO>>C=C(O)C[N+](=O)OCO  37.2  +14.7
C=NN(C)BOC>>CC/N=[N+](/C)B[O-]  77.3  +18.0